Substituent effects on [R]C1=CC(=O)OC1=O with methylamine, calculated (electronic energies, gas phase; relative to separate molecules; lowest routes found; ±0.8 kcal/mol)

R = methoxycarbonyl: CN.COC(=O)C1=CC(=O)OC1=O → CNC(=O)/C(=C\C(=O)O)C(=O)OC

| R | barrier (kcal/mol) | reaction energy (kcal/mol) |
|---|---|---|
| methylsulfonyl | 8.1 | -25.1 |
| methoxycarbonyl | 13.6 | -21.5 |
| trifluoromethyl | 15.4 | -19.6 |
| bromo | 16.4 | -17.8 |
| formyl | 17.2 | -22.5 |
| H | 18.8 | -19.4 |